Calculated reactions, lowest barriers found (gas phase, no zero-point energy; reactants and products apart; closed-shell steps only)

reaction, reaction energy, barrier (kcal/mol)
COC[O+](CCO)[B-](F)(F)F -> COCOB(F)F.OCCF | 21.0 ± 0.8 | 56.4 ± 0.8
C=NC(=C=NCC)/C=C/C -> C/C=C/C1=NC/C1=N\CC | -11.6 ± 0.7 | 25.3 ± 0.7
C=NC(=C=NCC)/C=C/C -> C/C=C/C(C#N)=N/CCC | -34.3 ± 0.7 | 41.1 ± 2.1
C=NC(=C=NCC)/C=C/C -> C=N/C(C#N)=C/C(C)CC | -31.9 ± 0.7 | 41.1 ± 2.1
CC[C@](N)(O)[C@H](N)O -> CCC(N)(O)C=O.N | 13.1 ± 0.6 | 39.6 ± 0.6
CC[C@](N)(O)[C@H](N)O -> CCC(=O)C(N)O.N | 9.6 ± 0.6 | 47.6 ± 0.6
CC[C@](N)(O)[C@H](N)O -> CCC(=N)C(N)O.O | 16.9 ± 0.6 | 54.8 ± 0.6
CC[C@](N)(O)[C@H](N)O -> CCC(N)(O)C=N.O | 14.7 ± 0.6 | 57.6 ± 0.6
CC[C@](N)(O)[C@H](N)O -> CC/C(N)=C(\N)O.O | 15.8 ± 0.6 | 64.9 ± 0.6
CC([SiH3])ON.O=C1CC=C1S -> CC(ON)[SiH2]OC1=C(S)CC1 | -41.2 ± 0.8 | 48.5 ± 0.8
CC([SiH3])ON.O=C1CC=C1S -> C[C@H]([SiH3])ON[C@]1(S)CCC1=O | -22.7 ± 0.8 | 53.8 ± 0.8
FC(=S)N1OC=C2ON=C21.NC1=[NH+][C-]=CC1 -> NC1=NC(C2(N=O)C=CON2C(F)=S)=CC1 | -113.5 ± 1.1 | 23.5 ± 2.4
CSSCC=O.NC(=S)SSS -> CSSCC(O)SSSC(N)=S | -16.2 ± 0.8 | 29.0 ± 0.9